Loss of hydrogen cyanide, calculated (electronic energies, gas phase; products apart; closed-shell steps only; ±0.6 kcal/mol)

reaction energy in kcal/mol
- C=NO[C@@H]1CO[C@@H](C)O1 → C#N.C[C@@H]1OC[C@@H](O)O1: -26
- C=NC(N)C(=O)N(N)C(N)=O → C#N.N/C=C(/O)N(N)C(N)=O: 27
- C=NCC(=C)CN → C#N.C=C(C)CN: 0
- C#CB(O)NN=C → C#CB(N)O.C#N: -13
- C=NN=C=C(C)C(=O)C#N → C#N.CC(C#N)C(=O)C#N: -30
- C=NN(C#N)/C(C)=C\C → C#N.CC/C(C)=N\C#N: -22
- C=NC(C#CC)C(C)C → C#N.CC=C=CC(C)C: 4
- N=CC(Br)/C=N\S → C#N.SN/C=C\Br: 11
- C=NC(C)(C)C(O)(F)COC → C#N.COCC(O)(F)C(C)C: 2
- C=NN(C#N)/C(C)=C\C → C#N.C/C=C(/C)N=C=N: -14